Easiest reactions found, calculated (electronic energies, gas phase; products apart; closed-shell steps only; machine-learned potential)

{
  "reactant": "C/N=C(/N)C[Si](C)(C)C",
  "reactions_kj_mol": [
    {
      "product": "CNC(=N)C[Si](C)(C)C",
      "barrier": 179,
      "reaction_energy": -8,
      "error": 3,
      "type": "[1,3] hydrogen shift"
    },
    {
      "product": "C=C([N-]C)[NH2+][Si](C)(C)C",
      "barrier": 189,
      "reaction_energy": 147,
      "error": 3,
      "type": "[1,3] shift of a group"
    },
    {
      "product": "C=NC(=C)N.C[SiH](C)C",
      "barrier": 270,
      "reaction_energy": 169,
      "error": 3
    },
    {
      "product": "C[N-]/C([NH3+])=C/[Si](C)(C)C",
      "barrier": 285,
      "reaction_energy": 189,
      "error": 3,
      "type": "[1,3] hydrogen shift"
    },
    {
      "product": "C.C=[Si](C)C/C(N)=N\\C",
      "barrier": 391,
      "reaction_energy": 219,
      "error": 3,
      "type": "loss of methane"
    }
  ]
}
{
  "reactant": "CC/C(CC#N)=N\\C",
  "reactions_kj_mol": [
    {
      "product": "CC/C(=C\\C#N)NC",
      "barrier": 220,
      "reaction_energy": -24,
      "error": 2,
      "type": "[1,3] hydrogen shift"
    },
    {
      "product": "CC/C(=N\\C)C1C=N1",
      "barrier": 341,
      "reaction_energy": 178,
      "error": 9
    },
    {
      "product": "C=C=N.CC=C=NC",
      "barrier": 345,
      "reaction_energy": 237,
      "error": 2
    }
  ]
}
{
  "reactant": "C/N=C(\\C)S(C)(=O)=O",
  "reactions_kj_mol": [
    {
      "product": "C=S(=O)(O)/C(C)=N/C",
      "barrier": 270,
      "reaction_energy": 180,
      "error": 2,
      "type": "[1,3] hydrogen shift"
    },
    {
      "product": "CC(N(C)C)=S(=O)=O",
      "barrier": 282,
      "reaction_energy": 75,
      "error": 2,
      "type": "[1,3] shift of a group"
    },
    {
      "product": "C=[NH+]C(C)=S(C)(=O)[O-]",
      "barrier": 298,
      "reaction_energy": 86,
      "error": 2,
      "type": "[1,2] hydrogen shift"
    },
    {
      "product": "C=NC(C)=S(C)(=O)O",
      "barrier": 323,
      "reaction_energy": 184,
      "error": 2,
      "type": "[1,5] hydrogen shift"
    },
    {
      "product": "CC1=S(=O)([O-])C[NH+]1C",
      "barrier": 369,
      "reaction_energy": 232,
      "error": 9
    }
  ]
}
{
  "reactant": "C/N=C/CCN",
  "reactions_kj_mol": [
    {
      "product": "C=CNC.C=N",
      "barrier": 189,
      "reaction_energy": 107,
      "error": 2
    },
    {
      "product": "CNC1CCN1",
      "barrier": 252,
      "reaction_energy": 47,
      "error": 2
    },
    {
      "product": "C=C/C=N/C.N",
      "barrier": 263,
      "reaction_energy": 49,
      "error": 2,
      "type": "loss of ammonia"
    },
    {
      "product": "CN/C=C/CN",
      "barrier": 281,
      "reaction_energy": 14,
      "error": 2,
      "type": "[1,3] hydrogen shift"
    },
    {
      "product": "CN/C=C\\CN",
      "barrier": 293,
      "reaction_energy": 12,
      "error": 2,
      "type": "[1,3] hydrogen shift"
    },
    {
      "product": "C/C=N/C.C=N",
      "barrier": 430,
      "reaction_energy": 88,
      "error": 2
    },
    {
      "product": "C/N=C/CC=N.[H][H]",
      "barrier": 445,
      "reaction_energy": 126,
      "error": 2,
      "type": "loss of hydrogen"
    }
  ]
}
{
  "reactant": "C/N=C(/C)CCl",
  "reactions_kj_mol": [
    {
      "product": "C=C(CCl)NC",
      "barrier": 271,
      "reaction_energy": -1,
      "error": 2,
      "type": "[1,3] hydrogen shift"
    }
  ]
}
{
  "reactant": "C/N=C(/CS)C1CO1",
  "reactions_kj_mol": [
    {
      "product": "CN[C@]1([C@@H]2CO2)CS1",
      "barrier": 103,
      "reaction_energy": 5,
      "error": 2
    },
    {
      "product": "C/N=C1/CSCC1O",
      "barrier": 238,
      "reaction_energy": -127,
      "error": 2
    },
    {
      "product": "C=N/C(=C/CO)CS",
      "barrier": 289,
      "reaction_energy": -45,
      "error": 3
    },
    {
      "product": "C=N/C(=C/OC)CS",
      "barrier": 308,
      "reaction_energy": -17,
      "error": 3
    }
  ]
}